[R]C(N)(O)CC(F)(F)F (loss of water): calculated barriers for 5 substituents R (electronic energies, gas phase; products apart; closed-shell steps only; lowest routes found; ±0.8 kcal/mol)

R = difluoromethyl: NC(O)(CC(F)(F)F)C(F)F → N=C(CC(F)(F)F)C(F)F.O

barrier, reaction energy (kcal/mol)
H: 58.3, +13.8
acetyl: 59.0, +13.2
methylsulfinyl: 59.4, +17.3
oxiranyl: 60.9, +13.5
difluoromethyl: 62.5, +15.1